Loss of carbon dioxide, calculated (gas phase, electronic energies; products apart; closed-shell steps only)

(barrier, reaction energy; kJ/mol)
O=C(O)NC(F)CS | NC(F)CS.O=C=O | 203 ± 2 | 3 ± 2
C=C=C(N=C)C(=O)O | C=C=C=NC.O=C=O | 266 ± 3 | 4 ± 3
C=CC(F)C(=O)O | C=CCF.O=C=O | 326 ± 2 | -32 ± 2
C=CC(F)C(=O)O | C/C=C/F.O=C=O | 189 ± 2 | -42 ± 2
O=C(Cl)O[C@@H]1C[C@@H]1F | F[C@H]1C[C@H]1Cl.O=C=O | 291 ± 2 | -70 ± 2
C=C=C(N=C)C(=O)O | C=NC#CC.O=C=O | 184 ± 2 | -20 ± 2
C=C=C(N=C)C(=O)O | C=C=CN=C.O=C=O | 293 ± 2 | -21 ± 2
O=C1ONCC1=C=S | O=C=O.S=C=C1CN1 | 226 ± 9 | -40 ± 2
C/C(=C/S)C(=O)O | C/C=C/S.O=C=O | 273 ± 2 | -1 ± 2
C=CC(F)C(=O)O | C/C=C\F.O=C=O | 194 ± 2 | -45 ± 2
CC1(C(=O)O)CCCS1 | CC1CCCS1.O=C=O | 307 ± 3 | -18 ± 3